Loss of formaldehyde, calculated reaction energy and barrier (gas phase, no zero-point energy; products apart; closed-shell steps only; from a machine-learned potential)

(reaction energy, barrier; kcal/mol)
CON1C=CCC=C1C | C=O.CC1=NC=CCC1 | -23.9 ± 0.6 | 28.7 ± 0.7
C=C1OC(C)=C1COC | C=C1OC(C)C1=C.C=O | 4.9 ± 0.4 | 47.6 ± 0.5
OCC(CO)c1cccs1 | C=O.OC/C=C1/C=CCS1 | 35.4 ± 0.7 | 78.8 ± 0.7
C[Si](C)(C)C(CO)CO | C=O.C[Si](C)(C)CCO | 19.6 ± 0.6 | 89.2 ± 0.7
CP(C)C(CO)CO | C=O.CP(C)CCO | 18.8 ± 0.6 | 92.7 ± 0.6
OCC(CO)Cc1ccccc1 | C=O.OCCCc1ccccc1 | 20.9 ± 0.5 | 93.6 ± 0.5
CC(C)(C)C(CO)CO | C=O.CC(C)(C)CCO | 18.9 ± 0.4 | 93.7 ± 0.4
N#CC(CO)CO | C=O.N#CCCO | 19.0 ± 0.5 | 96.6 ± 0.5
NC(=O)C(CO)CO | C=O.NC(=O)CCO | 20.9 ± 0.6 | 96.6 ± 0.6
OCC(CO)C(F)F | C=O.OCCC(F)F | 19.0 ± 0.6 | 96.7 ± 0.6
NC1CCN=C1CO | C=O.NC1C=NCC1 | 25.6 ± 0.6 | 101.0 ± 0.6
CO[C@@](C)(CO)[C@H]1CNC=N1 | C=O.CO[C@H](C)[C@H]1CNC=N1 | 21.9 ± 0.8 | 101.7 ± 0.8
CC(=O)C(CO)CO | C=O.CC(=O)CCO | 21.5 ± 0.3 | 101.7 ± 0.4